Loss of methanol, calculated (electronic energies, gas phase; products apart; closed-shell steps only; from a machine-learned potential, ±0.6 kcal/mol)

barrier, reaction energy in kcal/mol
CO[C@]1(N)[C@@H](Br)[Si@@H](C)ON1C → CN1O[Si@H](C)[C@H](Br)C1=N.CO: 41.4, 11.5
COCC(Cl)=C=N → C=C(Cl)C#N.CO: 44.0, -9.7
CCOC(N)(CC)OC → CCOC(=N)CC.CO: 47.2, 8.8
CCN(CNC)C(C)OC → C=CN(CC)CNC.CO: 55.6, 17.1
CO[C@]1(N)[C@@H](C)[C@H](N)[C@@]1(N)F → CO.C[C@@H]1C(=N)[C@](N)(F)[C@H]1N: 57.1, 20.5
CO/N=C(\OC)OCS → CO.CO/N=C1/OCS1: 59.1, 18.6
COC(=N)NC(C)N → CC(N)N=C=N.CO: 59.9, 26.1
COC(N)(F)CO → CO.N=C(F)CO: 62.0, 18.3
CCCN(N)C(F)OC → CCCN(N)[C]F.CO: 64.1, 45.7
COC(CF)SC → CO.CS/C=C/F: 73.5, 18.6